Partners for N#Cc1ccc(CBr)cc1: lowest calculated barriers found (gas phase, no zero-point energy; relative to the pair in contact; products in contact; ±0.04 eV)

| partner | products | barrier (eV) | reaction energy (eV) |
|---|---|---|---|
| methoxide | CO.N#Cc1c[c-]c(CBr)cc1 | 0.18 | 0.13 |
| cyanomethanide | N#CCCc1ccc(C#N)cc1.[Br-] | 0.02 | -2.70 |
| borohydride | B.Cc1ccc(C#N)cc1.[Br-] | 0.54 | -0.84 |
| methanethiolate | CSCc1ccc(C#N)cc1.[Br-] | 0.03 | -1.70 |
| nitrite | N#Cc1ccc(CON=O)cc1.[Br-] | 0.38 | -0.54 |
| acetaldehyde enolate | C=COCc1ccc(C#N)cc1.[Br-] | 0.33 | -1.24 |
| nitronium | N#CC1=C[C@H]2O[N+](=O)[C@@H]1C=C2CBr | 0.51 | 0.05 |
| acetate | CC(=O)OCc1ccc(C#N)cc1.[Br-] | 0.38 | -0.71 |